[1,4] shift of a group: 4 computed examples (electronic energies, gas phase; closed-shell steps only; from a machine-learned potential, ±0.7 kcal/mol)

(reaction energy; kcal/mol)
- COB(C)C1NNS1 → CO[B-]1(C)SC1[NH+]=N: -4.9
- CN(CF)C1=C([O-])[N+](=O)C1=O → C/N=C1\C(=O)[N+]([O-])=C1OCF: 21.5
- CN(CF)C1=C([O-])[N+](=O)C1=O → COC1=[N+]([O-])C(=O)/C1=N\CF: 24.0
- C=C(SC)N(CC)CC → [CH2-]/[N+](CC)=C(\CC)SC: 25.3